Lowest calculated barriers found (gas phase, electronic energies; products apart; closed-shell steps only; from a machine-learned potential)

# OC1=C(S)C1
→ C=C(O)C=S: barrier 43.1 ± 0.4 kcal/mol   ΔE -43.2 ± 0.3 kcal/mol
→ O=C1CC1=S.[H][H]: barrier 50.9 ± 0.5 kcal/mol   ΔE +25.6 ± 0.3 kcal/mol  (loss of hydrogen)
→ CC(O)=C=S: barrier 51.4 ± 0.5 kcal/mol   ΔE -27.6 ± 0.3 kcal/mol
→ OC1=CC1=S.[H][H]: barrier 57.9 ± 0.3 kcal/mol   ΔE +17.3 ± 0.4 kcal/mol  (loss of hydrogen)
→ CC(S)=C=O: barrier 58.0 ± 0.4 kcal/mol   ΔE -40.9 ± 0.3 kcal/mol
→ C=C(S)C=O: barrier 63.5 ± 0.4 kcal/mol   ΔE -45.0 ± 0.4 kcal/mol
→ O=C1CC1S: barrier 68.7 ± 0.4 kcal/mol   ΔE -19.4 ± 0.3 kcal/mol
→ O=C1C=C1S.[H][H]: barrier 70.8 ± 0.3 kcal/mol   ΔE +12.3 ± 0.3 kcal/mol  (loss of hydrogen)

# O=C=C1OCOC1=O
→ O=C=C(C=O)OC=O: barrier 64.1 ± 0.3 kcal/mol   ΔE -2.4 ± 0.3 kcal/mol
→ C=O.O=C=C1OC1=O: barrier 65.7 ± 0.4 kcal/mol   ΔE +62.0 ± 0.3 kcal/mol  (loss of formaldehyde)

# C/N=C1\CS1
→ CN=C=CS: barrier 47.1 ± 0.4 kcal/mol   ΔE +2.9 ± 0.3 kcal/mol
→ C=NC(C)=S: barrier 47.5 ± 0.4 kcal/mol   ΔE -12.8 ± 0.4 kcal/mol

# N[C@@H]1NO[C@@H]2C(=C=O)C[C@H]12
→ N/C=[NH+]/[O-].O=C=C1C=CC1: barrier 49.2 ± 0.7 kcal/mol   ΔE +45.4 ± 0.7 kcal/mol  (retro-[3+2] cycloaddition)
→ N[C@@H]1NC(=C=O)C[C@H]1C=O: barrier 54.9 ± 2.1 kcal/mol   ΔE -41.5 ± 0.7 kcal/mol
→ N[C@H](N=O)[C@@H]1C=C(C=O)C1: barrier 71.9 ± 0.7 kcal/mol   ΔE +14.5 ± 0.7 kcal/mol
→ N[C@H]1[C@H]2CC3=C(O)N1O[C@H]32: barrier 76.9 ± 0.8 kcal/mol   ΔE +31.2 ± 0.7 kcal/mol